Calculated reactions (gas phase, no zero-point energy)

reactant: PO[C:3](CS)([O:2]C#[CH:1])[CH3:4]
product: C(=[CH2:1])=[O:2].PO[C:3](CS)=[CH2:4]
bonds: broken O2–C3, C4–H5; formed C1–H5
barrier: 132 ± 3 kJ/mol

reactant: C[C:3](CS)([O:2]C#[CH:1])[O:4][PH2:5]
product: C(=[CH:1][PH2:5])=[O:2].C[C:3](CS)=[O:4]
bonds: broken O2–C3, O4–P5; formed C1–P5
barrier: 135 ± 3 kJ/mol

reactant: C[C:3](OP)([O:2]C#[CH:1])[CH2:4]S
product: C(=[CH2:1])=[O:2].C/[C:3](OP)=[CH:4]/S
bonds: broken O2–C3, C4–H5; formed C1–H5
barrier: 140 ± 3 kJ/mol

reactant: CC(C[SH:2])(OP)OC#[CH:1]
product: CC1(OP)C[S:2][CH2:1][C]O1
bonds: broken S2–H3; formed C1–S2, C1–H3
barrier: 180 ± 9 kJ/mol

reactant: C#C[O:1][C:2](C)(CS)[O:3][PH2:4]
product: C#C[O:1][PH2:4].C[C:2](CS)=[O:3]
bonds: broken O1–C2, O3–P4; formed O1–P4
barrier: 195 ± 3 kJ/mol

reactant: CC(C[SH:3])(OP)O[C:2]#[CH:1]
product: CC1(OP)C[S:3][C:2](=[CH2:1])O1
bonds: broken S3–H4; formed C1–H4, C2–S3
barrier: 234 ± 9 kJ/mol

* * *

reactant: CN[C:1]1=N[C:2]1(F)[Cl:3]
product: CN[C:1]1([Cl:3])N=[C:2]1F
bonds: broken C2–Cl3; formed C1–Cl3
barrier: 163 ± 2 kJ/mol

reactant: C[NH:1]C1=N[C:2]1(F)[Cl:3]
product: C/[N:1]=C1N=[C:2]\1F.[ClH:3]
bonds: broken N1–H4, C2–Cl3; formed Cl3–H4
barrier: 167 ± 2 kJ/mol

reactant: C[NH:1]C1=[N:2]C1(F)Cl
product: C/[N:1]=C1\C(F)(Cl)[NH:2]1
bonds: broken N1–H3; formed N2–H3
barrier: 334 ± 2 kJ/mol

reactant: FC1(Cl)C([NH:2][CH3:1])=[N:3]1
product: FC1(Cl)C(=[NH:2])[N:3]1[CH3:1]
bonds: broken C1–N2; formed C1–N3
barrier: 369 ± 9 kJ/mol

* * *

reactant: CC1=[CH:1]OC[CH:2]1[Cl:3]
product: CC1=[CH:2]CO[CH:1]1[Cl:3]
bonds: broken C2–Cl3; formed C1–Cl3
barrier: 138 ± 2 kJ/mol

reactant: CC1=CO[CH2:1][CH:2]1[Cl:3]
product: Cc1co[cH:1][cH:2]1.[ClH:3]
bonds: broken C1–H4, C2–Cl3; formed Cl3–H4
barrier: 140 ± 2 kJ/mol

reactant: C[C:1]1=C[O:2][CH2:3]C1Cl
product: C[C@@:1]1(C=[O:2])[C@H](Cl)[CH2:3]1
bonds: broken O2–C3; formed C1–C3
barrier: 249 ± 9 kJ/mol

reactant: CC1=C[O:1][CH2:2][CH:3]1Cl
product: C/C(C=[O:1])=[C:3](\Cl)[CH3:2]
bonds: broken O1–C2, C3–H4; formed C2–H4
barrier: 300 ± 2 kJ/mol

* * *

reactant: CCO[C@](C)(O)[C@@:1](C)([OH:2])[Cl:3]
product: CCOC(C)(O)[C:1](C)=[O:2].[ClH:3]
bonds: broken C1–Cl3, O2–H4; formed Cl3–H4
barrier: 123 ± 3 kJ/mol

reactant: CCO[C@:1](C)([OH:2])[C@@:3](C)([OH:4])[Cl:5]
product: CCO[C:1](C)([C:3](C)=[O:4])[Cl:5].[OH2:2]
bonds: broken C1–O2, C3–Cl5, O4–H6; formed C1–Cl5, O2–H6
barrier: 193 ± 3 kJ/mol

reactant: CC[O:1][C@@:2](C)([C@@](C)(O)Cl)[OH:3]
product: CC(O)(Cl)[C:2](C)=[O:3].CC[OH:1]
bonds: broken O1–C2, O3–H4; formed O1–H4
barrier: 205 ± 3 kJ/mol